Easiest reactions found, calculated (electronic energies, gas phase; reactants and products apart; ±0.6 kcal/mol)

From CNSC(O)(S)OC#N
* CNSC(O)=S.N=C=O, barrier 11.1 kcal/mol; energy change -25.3 kcal/mol
* CNSC(=O)S.N#CO, barrier 17.4 kcal/mol; energy change -3.9 kcal/mol
* CNSC(=O)S.N=C=O, barrier 19.6 kcal/mol; energy change -28.5 kcal/mol
* CNSC(=O)OC#N.S, barrier 49.8 kcal/mol; energy change -0.5 kcal/mol
From Cl\C=C/C=C\C=C\Br
* Cl[C@@H]1C=CC=C[C@H]1Br, barrier 33.9 kcal/mol; energy change -20.1 kcal/mol
From C/C(F)=C1/CS1.C[C@@H]1[C@H](Cl)N1S
* C/C(F)=C(/C[S-])[N+]1(S)C(C)C1Cl, barrier 49.7 kcal/mol; energy change 18.6 kcal/mol
From CC(=O)NCC(C)CS
* C/C(O)=N\CC(C)CS, barrier 47.2 kcal/mol; energy change 13.7 kcal/mol
* C=C(O)NCC(C)CS, barrier 68.1 kcal/mol; energy change 26.5 kcal/mol
* C[C@@H]1CN[C@](C)(O)[C@H]1S, barrier 77.2 kcal/mol; energy change 10.7 kcal/mol
* C=C([O-])[NH2+]CC(C)CS, barrier 78.0 kcal/mol; energy change 43.7 kcal/mol
* C=S.CCCNC(C)=O, barrier 83.4 kcal/mol; energy change 28.7 kcal/mol
* C.CC(CS)CN=C=O, barrier 86.9 kcal/mol; energy change 16.3 kcal/mol
* C=C(C)CS.CC(N)=O, barrier 88.5 kcal/mol; energy change 18.8 kcal/mol
* C=NC(C)=O.CCCS, barrier 100.5 kcal/mol; energy change 34.7 kcal/mol